Partners for C#C/C=C\CCl: lowest calculated barriers found (gas phase, electronic energies; relative to separate molecules; closed-shell steps only; machine-learned potential, ±0.6 kcal/mol)

| partner | products | barrier (kcal/mol) | reaction energy (kcal/mol) |
|---|---|---|---|
| methylborane | CB/C=C/C=C\CCl | 0.8 | -52.4 |
| ozone | C#C[C@@H]1OOO[C@@H]1CCl | 6.1 | -49.8 |
| cyclopentadiene | C#C[C@@H]1[C@H](CCl)[C@@H]2C=C[C@H]1C2 | 16.4 | -27.3 |
| methyl azide | C#C[C@@H]1[C@H](CCl)N=NN1C | 17.6 | -24.9 |
| hydroxyborane | C#CC(BO)CCCl | 18.4 | -32.8 |
| N,N-dimethylvinylamine | CN(C)[C@@H]1CC=C=C[C@H]1CCl | 24.2 | -10.5 |
| water | C=C(O)/C=C\CCl | 52.6 | -28.7 |
| hydrogen peroxide | OOC=C=CCCCl | 58.1 | -15.7 |